Computed activation energies (gas phase, no zero-point energy; relative to separate molecules)

Start: C/N=C\COC.Cl

| product | barrier (kJ/mol) | kind |
|---|---|---|
| CNC(Cl)COC | 8 ± 2 | addition |
| C/N=C\CCl.CO | 231 ± 2 |  |

Start: SC1C=COC=C1

| product | barrier (kJ/mol) | kind |
|---|---|---|
| SC1C=CC=CO1 | 160 ± 2 | [1,3] shift of a group |
| C1=C[C@@H]2C[C@H](O1)S2 | 211 ± 3 |  |
| C1=C[C@@H]2S[C@@H]2CO1 | 267 ± 2 |  |
| C#C.O=C/C=C/S | 306 ± 2 | retro-[4+2] cycloaddition |
| S/C=C\C1C=CO1 | 401 ± 9 | [1,3] shift of a group |
| C=C/C(S)=C\C=O | 438 ± 2 |  |

Start: CS(=O)(=O)OCCCCN

| product | barrier (kJ/mol) | kind |
|---|---|---|
| C=CCCN.CS(=O)(=O)O | 196 ± 3 |  |
| C=S(=O)(O)OCCCCN | 295 ± 3 | [1,3] hydrogen shift |
| C=CCCOS(C)(=O)=O.N | 302 ± 3 | loss of ammonia |
| C=N.CCCOS(C)(=O)=O | 451 ± 3 |  |
| C[SH]1(=O)OCCC(CN)O1 | 590 ± 5 |  |